Calculated barriers (electronic energies, gas phase; machine-learned potential)

reaction, barrier (kcal/mol)
C/C=C/C(O)N(C)CO>>C/C=C/C=O.CNCO  37.5 ± 0.7
C/C=C/C(O)N(C)CO>>C/C=C/C(O)NC.C=O  41.6 ± 0.7
C/C=C/C(O)N(C)CO>>C/N=C\O.CC/C=C/O  61.2 ± 0.6
C/C=C/C(O)N(C)CO>>CC[C@@H]1O[C@@H]1N(C)CO  71.8 ± 0.6
C/C=C/C(O)N(C)CO>>C=CC.CN(C=O)CO  76.7 ± 0.6
C/C=C/C(O)N(C)CO>>C=NC(O)/C=C/C.CO  92.0 ± 2.1
C/C=C/C(O)N(C)CO>>C[C@@H]1C[C@@H](O)N(CO)C1  101.5 ± 0.6
C=C[C@@]1(C)[C@@H]2CO[C@@]21C>>C=CC(C)(C=C)C(C)=O  34.5 ± 2.0
C=C[C@@]1(C)[C@@H]2CO[C@@]21C>>C=C1OCC1/C(C)=C\C  40.0 ± 0.4
C=C[C@@]1(C)[C@@H]2CO[C@@]21C>>C=C[C@]1(C)C(=C)[C@H]1CO  71.1 ± 0.4
C=C[C@@]1(C)[C@@H]2CO[C@@]21C>>C=CC1(C)C=C1C.C=O  75.8 ± 0.4